Calculated reaction energies (gas phase, electronic energies; reactants and products apart; from a machine-learned potential)

C/[C:1](Cl)=[N:2]/O.OCC(O)[NH2:3]>>C[C@:1](Cl)([NH:2]O)[NH:3][C@H](O)CO
broken N3–H4; formed C1–N3, N2–H4
ΔE -36 ± 3 kJ/mol

C/[C:1](Cl)=[N:2]/O.NC(O)C[OH:3]>>C[C@@:1](Cl)([NH:2]O)[O:3]C[C@H](N)O
broken O3–H4; formed C1–O3, N2–H4
ΔE -24 ± 3 kJ/mol


CSC1(C)C[O:1][NH:2]/C1=N\N>>CSC(C)(C[O-:1])C(N=[NH2+])=[NH:2]
broken O1–N2
ΔE 131 ± 9 kJ/mol


S=C1NC[C:2]1=[S:1].S=c1o[nH:4]c(Cl)[cH:3]1>>S=C1NC[C@:2]1([SH:1])[C@H:3]1C(=S)O[N:4]=C1Cl
broken N4–H5; formed S1–H5, C2–C3
ΔE -113 ± 4 kJ/mol

C1NC(=[S:2])C1=[S:1].S=c1o[nH][c:4](Cl)[cH:3]1>>S=C1ON[C@@:4]2(Cl)[S:2]C3=C(CN3)[S:1][C@@H:3]12
formed S1–C3, S2–C4
ΔE -20 ± 4 kJ/mol

C1NC(=[S:2])C1=[S:1].S=c1o[nH][c:4](Cl)[cH:3]1>>S=C1ON[C@@:4]2(Cl)[S:1]C3=C(NC3)[S:2][C@@H:3]12
formed S1–C4, S2–C3
ΔE -21 ± 4 kJ/mol


CC(=S)C(C)([SH:1])[NH:2]N>>CC(=S)C(C)([S-:1])[NH2+:2]N
broken S1–H3; formed N2–H3
ΔE 41 ± 2 kJ/mol

CC(=[S:1])[C:2](C)(S)[NH:3][NH2:4]>>C/C([SH:1])=[C:2](\C)S.[NH:3]=[NH:4]
broken C2–N3, N4–H5; formed S1–H5
ΔE 86 ± 2 kJ/mol

CC(=S)[C:1](C)([SH:2])[NH:3]N>>CC(=S)/[C:1](C)=[N:3]\N.[SH2:2]
broken C1–S2, N3–H4; formed S2–H4
ΔE 37 ± 2 kJ/mol

CC(S)(NN)C([CH3:1])=[S:2]>>CC(S)(NN)C(=[CH2:1])[SH:2]
broken C1–H3; formed S2–H3
ΔE 25 ± 2 kJ/mol